Calculated reactions, lowest barriers found (gas phase, electronic energies; products apart; machine-learned potential, ±0.6 kcal/mol)

reaction, reaction energy, barrier (kcal/mol)
CC1(F)CSNC1=O -> CC1(F)CSN=C1O | 3.8 | 48.1
CC1(F)CSNC1=O -> Cc1cs[nH]c1=O.F | -0.5 | 57.7
CC1(F)CSNC1=O -> C=C1CSNC1=O.F | 14.6 | 65.5
CC1(F)CSNC1=O -> C=C1CSNC1(O)F | 15.0 | 70.9
CC1(F)CSNC1=O -> CC(F)(C=S)C(N)=O | -1.1 | 78.3
ClC1N=CC=CO1 -> O=C/C=C\N=C/Cl | 6.4 | 21.6
ClC1N=CC=CO1 -> ClC1C=CN=CO1 | -2.5 | 26.7
ClC1N=CC=CO1 -> ClC1=NC=CCO1 | 1.8 | 53.5
CC=C=C(O)SCC -> C/C=C\C(=O)SCC | -34.9 | 38.1
CC=C=C(O)SCC -> C/C=C\C(O)=S.C=C | -4.3 | 39.0
CC=C=C(O)SCC -> C/C=C/C(=O)SCC | -36.7 | 39.2
CC=C=C(O)SCC -> CC=S.CCC#CO | 30.5 | 46.7
CC=C=C(O)SCC -> CC=C=C=O.CCS | 14.5 | 47.9
CC=C=C(O)SCC -> C=CC#CO.CCS | 31.6 | 62.0
CC=C=C(O)SCC -> C=CC#CSCC.O | 11.3 | 72.0